Calculated reactions, lowest barriers found (electronic energies, gas phase; reactants and products apart; closed-shell steps only)

From CCNSN.OP1CNC1
→ CCNSNP(O)CNC: barrier 58.3 ± 0.7 kcal/mol, ΔE -31.5 ± 0.7 kcal/mol
→ CCN(SN)P(O)CNC: barrier 67.7 ± 0.7 kcal/mol, ΔE -34.0 ± 0.7 kcal/mol
From C=C(Br)/N=C/C(C)=C=N
→ C=C(Br)N/C=C(/C)C#N: barrier 29.9 ± 0.7 kcal/mol, ΔE -19.0 ± 0.6 kcal/mol  ([1,5] hydrogen shift)
→ C=C(Br)/N=C/C1(C)C=N1: barrier 64.1 ± 0.7 kcal/mol, ΔE 20.0 ± 0.6 kcal/mol
→ C=C(C=N)/C=N/C(=C)Br: barrier 72.8 ± 0.7 kcal/mol, ΔE -2.6 ± 0.6 kcal/mol  ([1,3] hydrogen shift)
From CC(=O)/C(=C\CCO)C1CC1
→ C=CC(C(C)=O)C1CC1.C=O: barrier 50.7 ± 0.4 kcal/mol, ΔE 24.1 ± 0.4 kcal/mol  (loss of formaldehyde)
→ C=CC/C(=C/CCO)C(C)=O: barrier 63.0 ± 2.0 kcal/mol, ΔE -4.8 ± 0.4 kcal/mol
→ CC1=C(C2CC2)CCC(O)O1: barrier 70.2 ± 2.0 kcal/mol, ΔE -8.7 ± 0.4 kcal/mol
→ C.O=C=C(/C=C/CO)C1CC1: barrier 92.2 ± 2.0 kcal/mol, ΔE 27.6 ± 0.5 kcal/mol  (loss of methane)
→ C/C=C(\C(C)=O)C1CC1.C=O: barrier 93.4 ± 0.4 kcal/mol, ΔE 21.2 ± 0.4 kcal/mol  (loss of formaldehyde)
From C[C@@H]1NCNS[C@@H]1CO
→ C=NS[C@H](CO)[C@H](C)N: barrier 57.6 ± 0.6 kcal/mol, ΔE 11.0 ± 0.6 kcal/mol
→ C=O.CC1CSNCN1: barrier 98.7 ± 0.6 kcal/mol, ΔE 23.9 ± 0.6 kcal/mol  (loss of formaldehyde)
From CCC1CON(CC)CN1C
→ C/C=N/CN(C)C(CC)CO: barrier 59.9 ± 0.8 kcal/mol, ΔE -23.5 ± 0.8 kcal/mol
→ C/C=C/CON(CC)CNC: barrier 73.7 ± 0.8 kcal/mol, ΔE 16.3 ± 0.8 kcal/mol
→ C=C(CC)N(C)CN(O)CC: barrier 81.8 ± 0.8 kcal/mol, ΔE 6.0 ± 0.8 kcal/mol
From CN(C)/C=C(\c1cccs1)C1CC1
→ C/N=C/C(=C1/SC=CC1C)C1CC1: barrier 61.3 ± 2.2 kcal/mol, ΔE 4.5 ± 0.9 kcal/mol  ([1,5] shift of a group)
From C=CC/C(=C\c1ccco1)C1CC1
→ C=C/C=C(/C=C1\CC=CO1)C1CC1: barrier 44.4 ± 0.6 kcal/mol, ΔE 12.8 ± 0.5 kcal/mol  ([1,5] hydrogen shift)
From BN1NC1(Cl)[BH2-][SH+]C(=O)/N=C/C
→ BN1NC1(Cl)[BH2-]SC(=O)/[NH+]=C/C: barrier 24.2 ± 0.8 kcal/mol, ΔE -7.7 ± 0.8 kcal/mol  ([1,3] hydrogen shift)
→ CC1BN2NC2(Cl)[BH2-][SH+]/C(O)=N/1: barrier 38.0 ± 0.9 kcal/mol, ΔE -6.5 ± 0.8 kcal/mol
→ B/N=C(\Cl)NB.C/C=N/C(=O)S: barrier 42.7 ± 0.8 kcal/mol, ΔE -45.2 ± 0.9 kcal/mol
→ B=N.C/C=N/C(=O)[SH+][BH2-]C(=N)Cl: barrier 50.1 ± 0.8 kcal/mol, ΔE -27.5 ± 0.8 kcal/mol